OCC1CO1 with 5 partners: lowest computed barriers found (gas phase, no zero-point energy; relative to separate molecules; machine-learned potential, ±1.8 kJ/mol)

barrier and reaction energy in kJ/mol
methylamine → CNC(CO)CO   180   -132
hydrogen bromide → OCC(Br)CO   93   -136
hydrogen cyanide → N#CC(CO)CO   219   -166
formic acid → OC(O)OCC1CO1   169   1
vinyl alcohol → C[C@@H](O)OC[C@@H]1CO1   164   -96